Calculated reaction path (gas phase, electronic energies; ±0.6 kcal/mol)

CC(C)=C(C=N)CO → C=C(C)/C(=C\N)CO ([1,5] hydrogen shift)

Start (Å)
C 1.974 -0.047 0.581
C 0.733 0.183 -0.235
C 0.977 1.075 -1.417
C -0.469 -0.361 0.060
C -1.709 -0.089 -0.688
N -1.922 0.958 -1.390
C -0.694 -1.318 1.196
O -1.546 -0.767 2.198
H 1.800 -0.519 1.542
H 2.463 0.913 0.757
H 2.684 -0.658 0.019
H 0.875 2.122 -1.126
H 0.272 0.905 -2.222
H 1.998 0.931 -1.775
H -2.478 -0.857 -0.563
H -2.852 0.913 -1.799
H -1.225 -2.197 0.829
H 0.241 -1.666 1.632
H -1.210 0.106 2.411

Saddle point (Å), 29 kcal/mol above the start
C 2.030 -0.496 0.266
C 0.786 0.207 -0.208
C 0.912 1.125 -1.286
C -0.478 -0.156 0.270
C -1.581 -0.005 -0.594
N -1.554 0.726 -1.692
C -0.715 -0.964 1.516
O -1.635 -0.317 2.395
H 1.835 -1.443 0.761
H 2.587 0.145 0.952
H 2.677 -0.680 -0.590
H 0.465 2.105 -1.140
H -0.277 0.867 -1.938
H 1.888 1.171 -1.760
H -2.450 -0.623 -0.383
H -2.269 0.458 -2.360
H -1.178 -1.925 1.292
H 0.223 -1.160 2.035
H -1.353 0.596 2.478

Product (Å), 1 kcal/mol from the start
C 2.007 -0.801 0.020
C 0.895 0.170 -0.276
C 1.132 1.263 -1.016
C -0.445 -0.154 0.250
C -1.569 -0.041 -0.485
N -1.696 0.468 -1.765
C -0.599 -0.666 1.666
O -1.458 0.151 2.460
H 1.727 -1.815 -0.274
H 2.241 -0.828 1.084
H 2.913 -0.520 -0.513
H 0.364 2.001 -1.200
H -0.836 0.534 -2.288
H 2.116 1.456 -1.421
H -2.509 -0.332 -0.032
H -2.456 0.082 -2.297
H -1.054 -1.655 1.690
H 0.381 -0.746 2.142
H -1.240 1.064 2.265

Changing bonds at start, saddle and product (Å; atoms numbered as listed): C3–H13 1.08, 1.38, 2.45; N6–H13 2.35, 1.31, 1.01


O=NC1CONC1=O → N=O.O=c1cco[nH]1

Start (Å)
O -1.065 2.403 -0.720
N -1.184 1.274 -0.320
C 0.078 0.481 -0.445
C -0.245 -0.952 -0.820
O -0.461 -1.624 0.422
N 0.498 -1.022 1.280
C 0.638 0.315 0.971
O 1.144 1.159 1.663
H 0.779 1.003 -1.091
H -1.159 -1.060 -1.395
H 0.599 -1.402 -1.346
H 0.307 -1.276 2.238

Saddle point (Å), 43 kcal/mol above the start
O -1.861 1.658 -1.350
N -1.529 0.937 -0.502
C 0.688 0.388 -0.347
C 0.045 -0.797 -0.757
O -0.052 -1.678 0.313
N 0.530 -1.020 1.432
C 0.882 0.304 1.089
O 1.283 1.111 1.896
H 1.070 1.174 -0.973
H -1.228 -0.355 -0.879
H 0.192 -1.302 -1.705
H -0.091 -1.122 2.224

Product (Å), 6 kcal/mol from the start
O -2.322 1.870 0.979
N -1.876 0.949 1.633
C 1.406 -0.069 -0.943
C 0.788 -1.049 -1.614
O -0.183 -1.665 -0.910
N -0.126 -1.090 0.374
C 0.755 0.003 0.355
O 0.861 0.782 1.277
H 2.185 0.583 -1.287
H -1.407 1.317 2.483
H 0.919 -1.439 -2.609
H -1.068 -0.889 0.701

Bond lengths, start to saddle to product (Å; atoms in order): N2–C3 1.49, 2.29, 4.30; C4–H10 1.09, 1.35, 5.22; N2–H10 2.57, 1.38, 1.04